Computed reactions, easiest found (gas phase, no zero-point energy; relative to separate molecules; machine-learned potential, ±0.7 kcal/mol)

Reactant: C#[N+][O-].O=C1C=CC(=O)O1
Product: O=C1OC(=O)[C@H]2C=NO[C@@H]12
Barrier: 10.1 kcal/mol
Reaction energy: -38.4 kcal/mol

Reactant: C#[N+][O-].O=C1C=CC(=O)O1
Product: O=C1C=CC2(OC=NO2)O1
Barrier: 18.5 kcal/mol
Reaction energy: -27.8 kcal/mol

Reactant: C#[N+][O-].O=C1C=CC(=O)O1
Product: O=C1/C=C\C(=O)O/N=C\O1
Barrier: 39.7 kcal/mol
Reaction energy: -10.8 kcal/mol